Easiest reactions found, calculated (electronic energies, gas phase; products apart; closed-shell steps only)

# COCC(C)(Br)[SiH2]C
  C=C(C)Br.CO[SiH2]C   barrier 178 ± 2 kJ/mol   reaction energy -32 ± 2 kJ/mol
  Br.CO/C=C(/C)[SiH2]C   barrier 200 ± 2 kJ/mol   reaction energy 73 ± 3 kJ/mol
  Br.C=C(COC)[SiH2]C   barrier 219 ± 2 kJ/mol   reaction energy 93 ± 2 kJ/mol
  COCC(CBr)[SiH2]C   barrier 269 ± 2 kJ/mol   reaction energy 10 ± 2 kJ/mol
  Br.COC/C(C)=[SiH]/C   barrier 273 ± 9 kJ/mol   reaction energy 173 ± 2 kJ/mol


# C[C@H]1CS[C@H]2C[C@@H]12
  C=C1CC(C)CS1   barrier 299 ± 9 kJ/mol   reaction energy -42 ± 2 kJ/mol


# C#CO[C@@]1(P)C[C@](C)(O)C1
  C=C=O.CC1(O)CC(=P)C1   barrier 109 ± 3 kJ/mol   reaction energy -75 ± 3 kJ/mol
  C=C=O.CC1(O)C=C(P)C1   barrier 133 ± 3 kJ/mol   reaction energy -59 ± 3 kJ/mol
  O[C@@]12CC[C]O[C@@](P)(C1)C2   barrier 278 ± 9 kJ/mol   reaction energy 54 ± 3 kJ/mol


# CN1OBNC(N)=C1NO
  C/N=C(/NO)C(=[NH2+])N[BH-]=O   barrier 47 ± 3 kJ/mol   reaction energy -76 ± 3 kJ/mol
  CN1OBNC(=N)C1=N.O   barrier 85 ± 3 kJ/mol   reaction energy -176 ± 3 kJ/mol
  C[NH+]1OBNC(N)=C1[N-]O   barrier 226 ± 3 kJ/mol   reaction energy 161 ± 3 kJ/mol
  CNOBNC(N)=C=NO   barrier 226 ± 3 kJ/mol   reaction energy 105 ± 3 kJ/mol
  CN1[OH+][BH-]=NC(N)=C1NO   barrier 376 ± 3 kJ/mol   reaction energy 230 ± 3 kJ/mol